Easiest reactions found, calculated (gas phase, no zero-point energy; products apart; ±0.6 kcal/mol)

C[C@]1(N)C[C@H](F)CO1

| product | barrier (kcal/mol) | reaction energy (kcal/mol) | kind |
|---|---|---|---|
| CC(=N)CC(F)CO | 52 | 9 |  |
| C=C(N)CC(F)CO | 55 | 11 |  |
| CC1(N)C=CCO1.F | 62 | 14 | loss of hydrogen fluoride |
| CC1(N)CC=CO1.F | 67 | 10 | loss of hydrogen fluoride |
| C=C1CC(F)CO1.N | 77 | 20 | loss of ammonia |
| CC(=N)OCC(C)F | 97 | 3 |  |
| C.N=C1CC(F)CO1 | 98 | 10 | loss of methane |
| C=C(F)CC(C)(N)O | 99 | 7 |  |